Computed activation energies (gas phase, electronic energies; relative to the pair in contact; from a machine-learned potential, ±0.4 kcal/mol)

Start: C=S(=O)([O-])Cl.F
- CS(=O)(=O)F.[Cl-]: barrier 15.8 kcal/mol
- CF.O=S([O-])Cl: barrier 23.5 kcal/mol